Computed reactions, easiest found (electronic energies, gas phase; reactants and products apart; closed-shell steps only)

# N=C(O)C(=S)CS
1. N[C@]1(O)S[C@@]12CS2; barrier 1.24 ± 0.02 eV, reaction energy 0.75 ± 0.02 eV
2. NC(=O)C(=S)CS; barrier 1.54 ± 0.02 eV, reaction energy -0.60 ± 0.02 eV
3. N=C(O)C1(S)CS1; barrier 1.80 ± 0.02 eV, reaction energy 0.07 ± 0.02 eV
4. C=S.NC(O)=C=S; barrier 2.47 ± 0.03 eV, reaction energy 2.33 ± 0.02 eV
5. N#CC(=S)CS.O; barrier 2.89 ± 0.02 eV, reaction energy 0.58 ± 0.02 eV
6. N=C(O)/C(S)=C/S; barrier 2.90 ± 0.02 eV, reaction energy -0.13 ± 0.02 eV

# C/C(=C\N)CN.C[C@H](F)[C@H]1CN1
1. C[C@H](F)[C@H]1CN1[C@@H](N)[C@H](C)CN; barrier 2.40 ± 0.04 eV, reaction energy -0.87 ± 0.04 eV

# C[C@@]1(N)C[C@](C)(P)C1=N
1. C[C@@]1(N)C[C@]2(C)P[C@]12N; barrier 1.69 ± 0.03 eV, reaction energy 0.15 ± 0.03 eV
2. CC(=P)C(=N)C(C)(C)N; barrier 2.82 ± 0.09 eV, reaction energy -0.12 ± 0.03 eV
3. CC1=CC(C)(P)C1=N.N; barrier 3.14 ± 0.03 eV, reaction energy 0.73 ± 0.03 eV
4. C[C@@H](N)C[C@](C)(P)C#N; barrier 3.76 ± 0.03 eV, reaction energy -0.67 ± 0.03 eV

# CON(C)/C(C)=C\O
1. C/N=C(/C)C=O.CO; barrier 1.15 ± 0.03 eV, reaction energy -0.86 ± 0.02 eV
2. C/N=C(/C)CO.C=O; barrier 1.68 ± 0.03 eV, reaction energy -0.69 ± 0.02 eV